Calculated reaction energies (gas phase, no zero-point energy; reactants and products apart; closed-shell steps only; ±0.6 kcal/mol)

C1OC2=C(C2)O1

| product | reaction energy (kcal/mol) |
|---|---|
| C=C1[C]OCO1 | -32 |

---

CC(O)(Br)N=O.CCC#CNS

| product | reaction energy (kcal/mol) |
|---|---|
| CC=C=C(NS)ONC(C)(O)Br | -24 |

---

C/C=C(\N)C1=C(N)CCC1C

| product | reaction energy (kcal/mol) |
|---|---|
| CC/C(N)=C1\C(=N)CCC1C | -2 |

---

CCCC(C)(C#N)CC

| product | reaction energy (kcal/mol) |
|---|---|
| C=C.CCCC(C)=C=N | 54 |
| C=CC.CCC(C)=C=N | 51 |
| CCC1(C)CCCC1=N | 1 |
| CCCC1(CC)CC1=N | 39 |
| CCC[C@@]1(C)C(=N)[C@H]1C | 38 |

---

CC1=C(N)N=CCC1

| product | reaction energy (kcal/mol) |
|---|---|
| CC1CC=CN=C1N | -7 |
| CC1=CCCN=C1N | -6 |
| C=C/N=C(/N)C(=C)C | 15 |
| CC1=C([NH-])[NH+]=CCC1 | 39 |
| C=C1CCCN=C1N | -4 |
| C[C@@]12C[C@@H]1CN=C2N | 2 |
| C[C@@H]1C(N)=N[C@@H]2C[C@H]12 | 5 |
| C[C@@]12CC=CN1[C@H]2N | 22 |

---

CO[C@@](O)(CC=N)[C@](C)(N)S

| product | reaction energy (kcal/mol) |
|---|---|
| CO[C@@](O)(CC=N)[C@](C)([NH3+])[S-] | 18 |
| CC(N)(S)C(=O)CC=N.CO | 17 |

---

CCC/C(=C/Cl)N(C)O

| product | reaction energy (kcal/mol) |
|---|---|
| CCC/C(CCl)=[N+](\C)[O-] | -7 |
| CCC/C(=N\C)C(O)Cl | -45 |
| C=C.C=C(CCl)N(C)O | 24 |

---

CON(F)SC

| product | reaction energy (kcal/mol) |
|---|---|
| CO/N=S(\C)F | -17 |
| CF.CSN=O | -27 |
| COC.FN=S | 2 |

---

C=C/C(P)=C\O.[SH+]=CC=[B-]1CC1

| product | reaction energy (kcal/mol) |
|---|---|
| C[C@@H](/C(P)=C\O)[C@H](C=S)B1CC1 | -13 |
| C=C[C@@](P)(CO)[C@H](C=S)B1CC1 | -6 |
| O/C=C(/P)CC/[S+]=C\C=[B-]1CC1 | -21 |

---

C[C@@H](N)C(C)(C)[C@@H](C)S

| product | reaction energy (kcal/mol) |
|---|---|
| CC(C)C(C)N.CC=S | 20 |
| C.CC(N)C(C)(C)C=S | 16 |
| CC(C)C(C)S.CC=N | 16 |

---

C=CON[Si@@H](N)[C@H](C)Br

| product | reaction energy (kcal/mol) |
|---|---|
| CC(Br)[Si](=N)N.CC=O | -18 |
| C=[C-]O[NH2+][Si@@H](N)[C@H](C)Br | 66 |

---

CN1CC(=O)C(C)(F)N1C#N

| product | reaction energy (kcal/mol) |
|---|---|
| C=NCC(=O)C(C)(F)N=C=N | -9 |
| C=C1C(=O)CN(C)N1C#N.F | 14 |
| C/N=C/C(=O)C(C)(F)N=C=N | -12 |
| C=C(F)C(=O)CN(C)N=C=N | 23 |